Calculated barriers for different R in [R]C=C with formic acid (addition) (electronic energies, gas phase; relative to separate molecules; lowest routes found; ±1.8 kJ/mol)

R = methoxycarbonyl: C=CC(=O)OC.O=CO → COC(=O)CCOC=O

| R | barrier (kJ/mol) | reaction energy (kJ/mol) |
|---|---|---|
| phenoxy | 183 | -57 |
| methoxycarbonyl | 133 | -63 |
| chloromethyl | 155 | -71 |
| tert-butyl | 158 | -63 |
| methyl | 163 | -65 |
| methylthio | 164 | -57 |